[R]C=N with pyridine ([4+2] cycloaddition): calculated barriers against R (gas phase, electronic energies; relative to separate molecules; lowest routes found; ±0.03 eV)

R = cyanomethyl: N#CCC=N.c1ccncc1 → N#CCC1NC2C=CN1C=C2

| R | barrier (eV) | reaction energy (eV) |
|---|---|---|
| silyl | 1.55 | +1.10 |
| H | 1.76 | +1.03 |
| methyl | 1.77 | +1.13 |
| cyanomethyl | 1.79 | +1.06 |
| fluoromethyl | 1.94 | +1.10 |
| difluoromethyl | 1.95 | +1.03 |
| propargyl | 2.07 | +1.24 |
| hydroxy | 2.26 | +1.53 |